Isomers, calculated energies in kcal/mol (electronic energies, gas phase; best shapes found)

isomer,energy
C=CCC(O)/C=C/[O-],0.0
C=CC[C@@H]1OC[C@@H]1[O-],30.1 ± 0.4
C=CC[C@H]([O-])[C@@H]1CO1,34.4 ± 0.3
C=CC[C@@H]1O[C@@H]1C[O-],35.1 ± 0.3
C=C[CH-][C@H](O)[C@@H]1CO1,42.1 ± 0.3
C=CC[C@H](O)[C@@H]1[CH-]O1,54.4 ± 0.3
C=[C-]C[C@H](O)[C@@H]1CO1,55.8 ± 0.3
C=CCC(O)[C-]1CO1,59.1 ± 0.3
[CH-]1CO[C@H]([C@@H]2CO2)C1,60.3 ± 0.3

isomer,energy
CCCC(=O)CC(C)F,0.0
CC/C=C(\O)CC(C)F,9.6 ± 0.6
CC/C=C(/O)CC(C)F,11.1 ± 0.6

isomer,energy
CC1=CC(C)C(C)=C1CCO,0.0
CC1=CC(C)=C(CCO)C1C,0.8 ± 0.4
CC1=C[C@]2(C)OCC[C@H]2[C@H]1C,13.1 ± 0.5

isomer,energy
C[C@H]1SC[C@]2(C)C[C@H]12,0.0
C=C(C)C[C@H]1S[C@@H]1C,9.0 ± 0.6
C=C(C)/C=C/C(C)S,9.5 ± 0.6
C=C(C)C/C=C(/C)S,11.1 ± 0.6
C=C(C)C/C(S)=C/C,11.4 ± 0.6
C=CC(S)CC(=C)C,15.7 ± 0.6

isomer,energy
O=C(F)C#CCl,0.0
O=C=C=C(F)Cl,3.0 ± 0.4
O=C1C(F)=C1Cl,20.8 ± 0.4

isomer,energy
CS/C(Cl)=C(/O)NC(C)=O,0.0
COC(C)(N)C(=O)C(=S)Cl,31.5 ± 0.7
CO[C@]1(C)N[C@]1(O)C(=S)Cl,47.9 ± 0.7

isomer,energy
NCCCC(Cl)CC=O,0.0
NCCC/C(Cl)=C/CO,9.9 ± 0.6
NCCC[C@H](Cl)[C@H]1CO1,21.4 ± 0.6

isomer,energy
C#CCc1cc(C)no1,0.0
C#CCC#C/C(C)=N\O,46.6 ± 0.6
C#CCC#CC(C)N=O,66.3 ± 0.6
C=C1CC1=C=C(C)N=O,70.0 ± 0.6
C#CC=C=C1C(C)N1O,79.9 ± 0.6

isomer,energy
C=CCC([O-])c1ccco1,0.0
C=C[CH-]C(O)c1ccco1,10.0 ± 0.4
C=CCC(O)c1[c-]cco1,16.5 ± 0.4
C=CC[C-](O)c1ccco1,19.4 ± 0.4
C=[C-]CC(O)c1ccco1,23.1 ± 0.4
c1coc(C2C[CH-]CO2)c1,24.4 ± 0.4

isomer,energy
C=CCC([O-])C(F)F,0.0
C=C[CH-]C(O)C(F)F,10.2 ± 0.6
C=[C-]CC(O)C(F)F,22.7 ± 0.6
C=CCC(O)[C-](F)F,23.6 ± 0.6
FC(F)C1C[CH-]CO1,24.5 ± 0.6